Computed reactant, transition state and product (electronic energies, gas phase; ±0.6 kcal/mol)

COC(=O)C#COC#N → C=O.N#COC=C=C=O (loss of formaldehyde)

Reactant (Å):
C 1.085 0.646 1.283
O 0.129 1.711 1.221
C -0.890 1.621 0.361
O -1.715 2.484 0.271
C -0.941 0.418 -0.461
C -1.023 -0.550 -1.165
O -1.185 -1.583 -1.976
C -0.263 -2.512 -1.889
N 0.515 -3.369 -1.864
H 1.799 0.949 2.040
H 0.608 -0.286 1.574
H 1.591 0.524 0.328

Transition state (Å), 43.5 kcal/mol above it:
C 0.747 0.386 1.175
O -0.016 1.441 1.140
C -1.301 1.687 0.229
O -1.893 2.641 0.557
C -1.386 0.696 -0.778
C -0.573 -0.292 -0.854
O -0.503 -1.381 -1.674
C 0.544 -2.137 -1.505
N 1.463 -2.830 -1.376
H 1.791 0.531 0.906
H 0.507 -0.389 1.901
H 0.331 -0.295 0.002

Product (Å), at 0.8 kcal/mol:
C 1.178 0.996 2.345
O 0.655 0.485 1.385
C -1.693 1.361 -0.203
O -1.968 2.249 0.486
C -1.566 0.415 -1.100
C -0.626 -0.504 -1.222
O -0.702 -1.401 -2.286
C 0.250 -2.285 -2.329
N 1.089 -3.082 -2.378
H 2.147 1.508 2.264
H 0.713 0.970 3.342
H 0.236 -0.656 -0.584

Bond lengths, start to saddle to product (Å; atoms in order): C1–H12 1.09, 1.42, 3.49; O2–C3 1.34, 1.60, 2.97; C6–H12 3.20, 1.24, 1.08